Calculated reactions (gas phase, no zero-point energy; relative to separate molecules; closed-shell steps only; ±0.03 eV)

product, barrier (eV)

**CC1C(=S)N1C.O=C1N=NP1**
CC1=C(SN2NC(=O)P2)N1C	1.87

**C[C@@H]1N2C(=S)C[C@]12C**
C=C(C)C(C)N=C=S	0.66
C=CC1(C)CC(S)=N1	1.59
C=C1CC(S)=NC1C	1.66
C=C1CC(=S)NC1C	2.23

**CSN(C)CF.N#COC1CC1**
CN(CF)SCC(=N)OC1CC1	3.40